Loss of ketene: 6 computed examples (electronic energies, gas phase; products apart; closed-shell steps only; machine-learned potential, ±0.6 kcal/mol)

(barrier, reaction energy; kcal/mol)
- C=COC(=O)C1CC1 → C=C=O.O=CC1CC1: 77, 27
- CC(=O)S[SiH2]Cl → C=C=O.S[SiH2]Cl: 56, 32
- C=C(O)[C@@H](C)[C@H](F)Cl → C=C=O.CCC(F)Cl: 93, 16
- C=C(C)CNC(=C)O → C=C(C)CN.C=C=O: 38, 17
- CC(=O)C(C)(F)C(C)=O → C/C(O)=C(/C)F.C=C=O: 59, 39
- C#COC(N)(O)NC → C=C=O.CNC(N)=O: 8, -42